Lowest calculated barriers found (gas phase, electronic energies; reactants and products apart)

N#CCC1CC1.O=[O+][O-]
→ N#CC(OOO)C1CC1: barrier 24.0 ± 2.1 kcal/mol, ΔE = -41.3 ± 0.6 kcal/mol
→ N#CCC1(OOO)CC1: barrier 28.6 ± 2.1 kcal/mol, ΔE = -45.5 ± 0.6 kcal/mol
→ N#CCC1CCOOO1: barrier 41.5 ± 2.1 kcal/mol, ΔE = -65.1 ± 0.6 kcal/mol
→ N#CCC1COOOC1: barrier 44.1 ± 2.1 kcal/mol, ΔE = -64.4 ± 0.6 kcal/mol

CNC(CF)N/C(O)=C(/N)[SiH3]
→ C/N=C/CF.N=C(O)C(N)[SiH3]: barrier 46.8 ± 0.8 kcal/mol, ΔE = 12.7 ± 0.8 kcal/mol
→ CN.N/C([SiH3])=C(O)/N=C\CF: barrier 54.8 ± 0.8 kcal/mol, ΔE = 20.9 ± 0.9 kcal/mol
→ CNC(CF)N=C=C(N)[SiH3].O: barrier 69.8 ± 0.8 kcal/mol, ΔE = 27.1 ± 0.8 kcal/mol